Calculated relative energies of isomers, kcal/mol (gas phase, electronic energies; best shapes found; machine-learned potential, ±0.6 kcal/mol)

isomer,energy
CC1CCC(=O)C1=N,0.0
CC1CC=C(O)C1=N,1.8
CCCCC(=O)C#N,7.5
C=CC(C)C(=N)C=O,23.7
CC(C=N)CC=C=O,24.0
C=CCCC(O)=C=N,47.1
C[C@@H]1CC[C@]2(O)N=C12,54.4
C[C@@H]1CC[C@@]2(O)N=C12,55.8
CC(C#N)CC[C]O,56.9

isomer,energy
CC(C)OS(C)(=O)=O,0.0
C=S(=O)(O)OC(C)C,48.4
CC1(C)OS1(C)(=O)O,56.1